Computed reactant, transition state and product (electronic energies, gas phase; ±0.02 eV)

OC(O)S → O=CO.S (loss of hydrogen sulfide)

Start (Å)
O 1.018 0.780 0.147
C 0.090 -0.046 -0.500
O 0.541 -1.343 -0.401
S -1.604 0.233 0.150
H 0.602 1.632 0.301
H 0.010 0.174 -1.564
H 0.800 -1.492 0.513
H -1.267 0.006 1.426

Saddle point (Å), 1.48 eV above the start
O 1.014 0.679 0.084
C 0.427 -0.240 -0.593
O 0.711 -1.487 -0.353
S -1.673 0.971 0.279
H 0.123 1.299 0.255
H -0.069 -0.077 -1.535
H 1.191 -1.532 0.486
H -1.533 0.333 1.449

Product (Å), -0.39 eV from the start
O 1.156 0.258 0.369
C 0.754 -0.625 -0.339
O 1.463 -1.705 -0.682
S -2.040 1.700 0.107
H -0.758 1.583 0.480
H -0.241 -0.659 -0.787
H 2.324 -1.627 -0.251
H -2.468 1.019 1.174

Bond lengths, start to saddle to product (Å; atoms in order): O1–H5 0.96, 1.10, 2.33; C2–S4 1.84, 2.58, 3.66; S4–H5 2.62, 1.83, 1.34


CSC(C)O/N=C(\C)N → C=CO/N=C(\C)N.CS (loss of methanethiol)

Start (Å)
C -1.202 0.267 -2.362
S -0.543 -1.347 -1.905
C -0.937 -1.353 -0.130
C -2.404 -1.130 0.169
O -0.236 -0.355 0.584
N 1.118 -0.749 0.710
C 1.846 0.276 0.958
C 1.337 1.675 1.092
N 3.214 0.083 1.050
H -0.860 1.019 -1.655
H -0.802 0.500 -3.346
H -2.288 0.267 -2.411
H -0.605 -2.336 0.207
H -3.010 -1.835 -0.394
H -2.583 -1.266 1.234
H -2.699 -0.117 -0.098
H 0.640 1.745 1.925
H 0.793 1.953 0.191
H 2.159 2.372 1.241
H 3.477 -0.887 1.112
H 3.674 0.659 1.735

Saddle point (Å), 2.73 eV above the start
C -1.312 -0.311 -2.260
S -1.440 -2.075 -1.866
C -0.834 -1.345 0.903
C -2.249 -1.291 0.895
O -0.156 -0.232 0.862
N 1.250 -0.485 0.724
C 1.852 0.648 0.595
C 1.200 1.991 0.640
N 3.191 0.602 0.337
H -1.375 0.312 -1.363
H -0.363 -0.111 -2.758
H -2.116 -0.017 -2.933
H -0.258 -2.258 0.912
H -2.367 -1.606 -0.286
H -2.718 -2.112 1.427
H -2.677 -0.316 1.093
H 0.564 2.072 1.518
H 0.572 2.119 -0.239
H 1.949 2.777 0.656
H 3.629 -0.300 0.413
H 3.742 1.382 0.641

Product (Å), +0.92 eV from the start
C -0.671 -0.511 -2.435
S -0.982 -2.290 -2.298
C -1.085 -1.196 1.327
C -2.395 -1.202 1.557
O -0.427 -0.038 1.035
N 0.952 -0.311 0.840
C 1.574 0.781 0.585
C 0.960 2.143 0.564
N 2.902 0.676 0.215
H -0.351 -0.109 -1.479
H 0.133 -0.394 -3.157
H -1.550 0.013 -2.795
H -0.455 -2.074 1.340
H -1.828 -2.216 -1.264
H -2.880 -2.136 1.786
H -2.980 -0.297 1.533
H 0.326 2.285 1.434
H 0.332 2.244 -0.321
H 1.729 2.910 0.531
H 3.286 -0.246 0.351
H 3.498 1.409 0.560

Changing bonds at start, saddle and product (Å; atoms numbered as listed): S2–C3 1.82, 2.93, 3.79; C4–H14 1.09, 1.23, 3.05; S2–H14 2.93, 1.89, 1.34


C/C(S)=N\CC#CO → CC(=S)NCC#CO ([1,3] hydrogen shift)

Start (Å)
C 0.851 -0.461 2.219
C -0.479 -0.434 1.515
S -1.822 -0.980 2.521
N -0.703 -0.074 0.317
C 0.447 0.374 -0.468
C 0.151 0.366 -1.900
C -0.082 0.346 -3.078
O -0.294 0.264 -4.374
H 0.740 -0.712 3.271
H 1.342 0.508 2.140
H 1.500 -1.205 1.755
H -2.738 -0.850 1.555
H 1.327 -0.252 -0.294
H 0.713 1.388 -0.158
H -0.948 0.920 -4.627

Saddle point (Å), 1.11 eV above the start
C 1.025 -0.454 2.306
C -0.326 -0.485 1.672
S -1.794 -0.996 2.399
N -0.599 -0.129 0.450
C 0.402 0.386 -0.481
C -0.066 0.306 -1.861
C -0.469 0.249 -2.992
O -0.855 0.120 -4.240
H 0.964 -0.687 3.363
H 1.480 0.528 2.179
H 1.672 -1.187 1.822
H -1.882 -0.492 0.831
H 1.331 -0.182 -0.383
H 0.629 1.425 -0.231
H -1.509 0.795 -4.442

Product (Å), -0.50 eV from the start
C 0.924 -0.384 2.307
C -0.464 -0.570 1.765
S -1.720 -1.090 2.698
N -0.623 -0.293 0.461
C 0.401 0.243 -0.426
C -0.073 0.254 -1.805
C -0.480 0.283 -2.936
O -0.877 0.232 -4.183
H 0.929 -0.610 3.366
H 1.268 0.641 2.155
H 1.623 -1.048 1.796
H -1.553 -0.407 0.089
H 1.304 -0.363 -0.357
H 0.668 1.260 -0.129
H -1.326 1.051 -4.411

Changing bonds at start, saddle and product (Å; atoms numbered as listed): S3–H12 1.34, 1.65, 2.70; N4–H12 2.51, 1.39, 1.01